Calculated barriers (gas phase, electronic energies; relative to separate molecules; closed-shell steps only; from a machine-learned potential)

product, barrier (kJ/mol)

Start: CC(C)NC=O.NC[Si]1(N)CN1
CC(C)N[C@H](O)N1C[Si@]1(N)CN	176 ± 4
CC(C)N[C@H](O)N1C[Si@@]1(N)CN	181 ± 4

Start: Fc1ccc([SiH2]Cl)cc1
FC1C=CC(=[SiH]Cl)C=C1	355 ± 3
FC1=C[C@H]2C(=CC1)[Si@@H]2Cl	434 ± 3
FC1=C[C@H]2C(=CC1)[Si@H]2Cl	451 ± 3
FC1=C=CC([SiH2]Cl)=CC1	463 ± 3

Start: C=NC(CN)CO
C/N=C/CO.C=N	210 ± 2
C/N=C\CN.C=O	215 ± 2
C/N=C/CN.C=O	215 ± 2
NCC1COCN1	246 ± 2
C=NC(=C)CO.N	274 ± 2
C=NC(=C)CN.O	309 ± 2
C=NCCN.C=O	412 ± 2
C=N.C=NCCO	432 ± 2

Start: OCC(F)OCCl
Cl.FC1COCO1	186 ± 2
F.O/C=C/OCCl	263 ± 2
C=O.OCC(F)Cl	330 ± 2
C=C(F)OCCl.O	343 ± 2
FCCl.O=CCO	347 ± 2
F.O=CCOCCl	350 ± 2

Start: CC1=C(Cl)C(N)OC1=O
C/C(C(=O)O)=C(\Cl)C=N	186 ± 3
CC(=C=O)C(Cl)C(N)=O	250 ± 3
C[C@H]1C(=O)O[C@@H]2N[C@@]21Cl	351 ± 3

Start: CC12[BH2-][S+]1CCN2N
BSCCN(N)[C]C	150 ± 3
C=C[NH+](N)C1(C)[BH2-]S1	327 ± 2

Start: CC/C(O)=C(\C#N)N(C)S
CCC(=O)/C(C#N)=N/C.S	150 ± 3
C.CCC(=O)/C(C#N)=N/S	279 ± 9
CC.CN(S)C(=C=O)C#N	397 ± 3

Start: NC1=CCC=NS1
C#N.C=CC(N)=S	155 ± 2
[NH-]C1=CCC=N[SH+]1	287 ± 3
N=C=CC/C=N\S	310 ± 2
N=C1SN[C@H]2C[C@@H]12	352 ± 2

Start: CCC#CC(O)C(=O)N=O
CCC(=C=CO)ON=C=O	114 ± 9
CCC#CC=O.O=C=NO	128 ± 9
CC=C=C1[C@H](O)[C@]1(O)N=O	216 ± 9

Start: C[SiH2]C(C)(C=N)CBr
C/[SiH]=C(/C)CBr.C=N	331 ± 2
C=[SiH2].CC(C=N)CBr	404 ± 2
C#N.C[SiH2]C(C)CBr	412 ± 3

Start: N=NC#C/C=C(\S)CN
N=[N+]=C=C/C=C(\[S-])CN	104 ± 3
N=NC=C=CC(=S)CN	133 ± 3
N=NC=C=C/C(S)=C\N	342 ± 3

Start: COPCNOC(=O)C#CBr
C=N.COPOC(=O)C#CBr	148 ± 3
COPC=N.O=C(O)C#CBr	167 ± 3
COP1CNOC(C#CBr)O1	191 ± 3